Computed reactions, easiest found (gas phase, electronic energies; reactants and products apart; from a machine-learned potential, ±4 kJ/mol)

CC(=O)OC(=O)Cc1cccs1.[SiH4]
* CC=O.O=C(Cc1cccs1)O[SiH3], ΔE -100 kJ/mol; Ea = 168 kJ/mol
* CC(=O)OC(=O)CC1([SiH3])C=CCS1, ΔE -37 kJ/mol; Ea = 184 kJ/mol  (addition)
* CC(=O)OC(=O)C[C@@H]1C=C[C@@H]([SiH3])S1, ΔE -42 kJ/mol; Ea = 185 kJ/mol  (addition)
* CC(=O)OC(=O)CC1=CCC([SiH3])S1, ΔE -42 kJ/mol; Ea = 304 kJ/mol  (addition)

CC(=O)OC(=O)CC(=O)O.[SiH4]
* CC(O[SiH3])OC(=O)CC(=O)O, ΔE -150 kJ/mol; Ea = 174 kJ/mol  (addition)
* CC(O)([SiH3])OC(=O)CC(=O)O, ΔE -40 kJ/mol; Ea = 308 kJ/mol  (addition)